Calculated reaction path (gas phase, no zero-point energy; machine-learned potential, ±0.8 kcal/mol)

C=CC/C(=N\O)OC(F)(F)F → C[C@@H]1C[C@@]1(N=O)OC(F)(F)F

17
reactant, positions in Å
C 1.337 0.913 -2.404
C 0.434 0.199 -1.733
C -0.458 0.772 -0.666
C -0.285 0.059 0.640
N 0.711 0.076 1.427
O 1.776 0.872 0.995
O -1.386 -0.705 0.956
C -1.387 -1.482 2.079
F -2.561 -2.093 2.095
F -0.438 -2.404 2.053
F -1.268 -0.775 3.188
H 1.959 0.461 -3.162
H 1.464 1.972 -2.218
H 0.322 -0.860 -1.937
H -1.504 0.681 -0.955
H -0.230 1.828 -0.518
H 1.812 0.824 0.029

17
transition state, 39 kcal/mol above the reactant
C -0.713 -1.768 1.069
C -0.522 -0.372 1.169
C 0.846 0.188 1.287
C 0.728 0.384 -0.182
N 0.836 -0.517 -1.138
O 1.116 -1.712 -0.701
O 0.408 1.680 -0.524
C -0.348 1.920 -1.635
F -0.726 3.186 -1.557
F -1.434 1.158 -1.671
F 0.322 1.756 -2.759
H -1.728 -2.107 0.906
H -0.150 -2.361 1.788
H -1.330 0.327 1.005
H 1.593 -0.553 1.554
H 0.947 1.126 1.816
H 0.011 -2.010 0.102

17
product, 16 kcal/mol relative to the reactant
C -0.703 -1.746 0.886
C -0.292 -0.302 0.911
C 1.102 0.133 1.245
C 0.599 0.318 -0.148
N 1.117 -0.459 -1.256
O 1.634 -1.506 -0.931
O 0.345 1.643 -0.524
C -0.626 1.871 -1.440
F -1.066 3.105 -1.258
F -1.655 1.031 -1.320
F -0.177 1.776 -2.685
H -1.570 -1.887 0.244
H -0.972 -2.056 1.896
H -1.066 0.394 1.209
H 1.846 -0.642 1.351
H 1.245 1.041 1.811
H 0.099 -2.389 0.539

Bond lengths, start to saddle to product (Å; atoms in order): O6-H17 0.97, 1.40, 2.30; C1-H17 2.48, 1.23, 1.09; C2-C4 2.48, 1.99, 1.52